Easiest reactions found, calculated (gas phase, electronic energies; relative to separate molecules; closed-shell steps only; from a machine-learned potential)

Reactions of C=C(N)CN=O.CC(Cl)=C=NCl

| product | barrier (kJ/mol) | reaction energy (kJ/mol) |
|---|---|---|
| CC1(Cl)/C(=N/Cl)CC(=[NH2+])CN1[O-] | 32 ± 4 | -160 ± 4 |

Reactions of CC1=NCO[C]1.NCC1CC1=O

| product | barrier (kJ/mol) | reaction energy (kJ/mol) |
|---|---|---|
| CC1=NCO[C@H]1[C@H]1C(=O)[C@H]1CN | 68 ± 4 | -261 ± 4 |

Reactions of COC(=O)C1CCC(=N)S1

| product | barrier (kJ/mol) | reaction energy (kJ/mol) |
|---|---|---|
| COC(=O)C(S)CCC#N | 274 ± 3 | 21 ± 3 |
| COC(=O)C(S)CC=C=N | 302 ± 3 | 134 ± 3 |
| COC(=O)C1CC=C(N)S1 | 306 ± 3 | 37 ± 3 |
| CO/C(O)=C1/CCC(=N)S1 | 316 ± 3 | 114 ± 3 |
| C=CC(=N)S/C=C(\O)OC | 323 ± 3 | 173 ± 3 |
| COC1=CCCC(=S)NO1 | 359 ± 3 | 276 ± 3 |
| COC(=O)C(=S)CCC=N | 360 ± 9 | 114 ± 3 |
| CCC(SC#N)C(=O)OC | 428 ± 3 | 43 ± 3 |

Reactions of N#CC1=C(F)CS1

| product | barrier (kJ/mol) | reaction energy (kJ/mol) |
|---|---|---|
| C=C(F)C(=S)C#N | 128 ± 2 | -9 ± 2 |
| N#C[C-]1[S+]=CC1F | 248 ± 2 | 169 ± 9 |
| N#CC1=C(CF)S1 | 376 ± 2 | 128 ± 2 |
| N#C/C(F)=C1/CS1 | 405 ± 2 | 38 ± 2 |
| N=C=C1SC=C1F | 409 ± 3 | 118 ± 2 |

Reactions of NC1=C(Cl)OCC=N1

| product | barrier (kJ/mol) | reaction energy (kJ/mol) |
|---|---|---|
| C=C/N=C(/N)C(=O)Cl | 103 ± 2 | -48 ± 2 |
| NC1=NC=COC1Cl | 169 ± 2 | -56 ± 2 |
| NC1N=C[CH-][O+]=C1Cl | 211 ± 2 | 142 ± 3 |
| NC1=NC[C@H]2O[C@@]12Cl | 278 ± 2 | -5 ± 2 |

Reactions of CCC1(F)C=CC(F)=C1C

| product | barrier (kJ/mol) | reaction energy (kJ/mol) |
|---|---|---|
| CCC1=C(C)C(F)=CC1F | 195 ± 3 | 2 ± 3 |
| CCC1C=C(F)C(C)=C1F | 197 ± 3 | -1 ± 3 |
| CCC1(C)C(F)=CC=C1F | 208 ± 3 | 12 ± 3 |
| CCC1=CC=C(F)C1(C)F | 223 ± 3 | 10 ± 3 |
| C[C@]12CC[C@@]1(F)CC=C2F | 246 ± 9 | 5 ± 3 |